Loss of hydrogen cyanide, calculated (gas phase, no zero-point energy; products apart; closed-shell steps only; from a machine-learned potential)

barrier, reaction energy in kJ/mol
N#CCCC(Cl)c1ccco1>>C#N.C=CC(Cl)c1ccco1  451 ± 3  134 ± 3
CC1=[B-](C=[NH2+])CN1C=N>>C#N.CC1=[B-](C=[NH2+])CN1  309 ± 3  74 ± 3
[C-]#[N+]CCC(C)=O>>C#N.C=CC(C)=O  315 ± 9  31 ± 2
C=NC(C)(C)N=C>>C#N.CN=C(C)C  169 ± 2  -1 ± 2
CN/C(C)=C(/C=N)CC#N>>C#N.C=C(C=N)/C(C)=N\C  303 ± 3  116 ± 3
[C-]#[N+]CC1CO1>>C#N.C=CC=O  332 ± 9  -74 ± 2